[1,3] hydrogen shift, calculated (gas phase, no zero-point energy; closed-shell steps only; from a machine-learned potential, ±0.6 kcal/mol)

(reaction energy; kcal/mol)
CCC1=C(C)CNC1=S → CCC1=C(C)CN=C1S: 11.8
CNC(O)=C=CNSC → CN/C(O)=C/C=N/SC: -38.1
CS/N=C/C(O)SCF → CSN/C=C(/O)SCF: 5.9
CN[C@@H](CSC)[C@@H](C)O → C[NH2+]C(CSC)[C-](C)O: 63.6
C=C1NCC(F)C1=O → C=C1NCC(F)=C1O: 7.7
CNC(O)=C=CNSC → CNC(=O)/C=C\NSC: -49.5